Easiest reactions found, calculated (gas phase, no zero-point energy; products apart; ±0.7 kcal/mol)

reaction, barrier, reaction energy (kcal/mol)
CCC(=O)C(C)C(C)=C=N -> CCC1=C(C)C(C)C(=N)O1 | 45 | -21
CCC(=O)C(C)C(C)=C=N -> C=CC(=O)CC.CC#CN | 62 | 36
CCC(=O)C(C)C(C)=C=N -> C/C=C1/OC(N)=C(C)C1C | 65 | -9
CCC(=O)C(C)C(C)=C=N -> CCC(=O)[C@H](C)[C@@]1(C)C=N1 | 66 | 16
CCC(=O)C(C)C(C)=C=N -> CCC(=O)[C@H](C)[C@]1(C)C=N1 | 68 | 16
CCC(=O)C(C)C(C)=C=N -> C/C=C1/OC(=N)[C@H](C)[C@@H]1C | 70 | -18
CCC(=O)C(C)C(C)=C=N -> C/C=C(\C)C#N.CCC=O | 71 | 1
CCC(=O)C(C)C(C)=C=N -> CC/C(O)=C(/C)C(C)=C=N | 71 | 10
COC1=C(F)C(Cl)=NC1 -> COC1C=NC(Cl)=C1F | 40 | 14
COC1=C(F)C(Cl)=NC1 -> COc1c[nH]c(Cl)c1F | 41 | -3
COC1=C(F)C(Cl)=NC1 -> C=N/C(Cl)=C(/F)C(C)=O | 71 | 0